Lowest calculated barriers found (gas phase, electronic energies; products apart; closed-shell steps only)

From BNC(N)(C#CC)CC

| product | barrier (kcal/mol) | reaction energy (kcal/mol) |
|---|---|---|
| [BH2-]=NC([NH3+])(C#CC)CC | 50.7 ± 0.6 | 45.1 ± 0.6 |
| CC[C@]12NB[C@H](C)[C-]1[NH2+]2 | 51.7 ± 0.6 | 27.0 ± 0.7 |
| BNC(N)=C=CC.C=C | 61.0 ± 0.6 | 26.6 ± 0.7 |
| BN=C(N)CC.C#CC | 64.5 ± 0.6 | 18.4 ± 0.6 |
| B/N=C(/N)CC.C#CC | 66.4 ± 0.6 | 18.4 ± 0.6 |
| BN[C@]12CC[C@@H](C)[C-]1[NH2+]2 | 77.6 ± 0.7 | 30.4 ± 0.7 |
| BNC(=N)CC.C#CC | 83.5 ± 2.1 | 16.1 ± 0.6 |
| BNC(=N)C#CC.CC | 101.5 ± 0.6 | 13.2 ± 0.6 |

---

From C=C[C@]1(Cl)CN[C@H]2C(=O)[C@H]21

| product | barrier (kcal/mol) | reaction energy (kcal/mol) |
|---|---|---|
| C=CC1(Cl)C=C([O-])C=[NH+]C1 | 4.4 ± 0.7 | -5.6 ± 0.7 |

---

From CN1CC(C(N)O)C1

| product | barrier (kcal/mol) | reaction energy (kcal/mol) |
|---|---|---|
| CN1CC(C=O)C1.N | 42.3 ± 0.6 | 11.2 ± 0.6 |
| CN1CC(C=N)C1.O | 57.6 ± 0.6 | 13.4 ± 0.6 |
| CN1CC(=CN)C1.O | 62.8 ± 0.6 | 18.0 ± 0.6 |
| CN1CCC1.NC=O | 80.0 ± 0.6 | 1.9 ± 0.6 |
| CN1CCC1.N=CO | 100.1 ± 0.6 | 12.7 ± 0.6 |

---

From CN1CC(C=N)C1

| product | barrier (kcal/mol) | reaction energy (kcal/mol) |
|---|---|---|
| C=NCC(C)C=N | 62.7 ± 2.1 | -11.7 ± 0.5 |
| CN1CC(=CN)C1 | 70.9 ± 0.5 | 4.5 ± 0.5 |

---

From C=C(C)C(O)OCNC

| product | barrier (kcal/mol) | reaction energy (kcal/mol) |
|---|---|---|
| C=C(C)C=O.CNCO | 44.6 ± 0.6 | 9.4 ± 0.6 |
| CC(C)=CO.CNC=O | 47.9 ± 0.6 | -8.2 ± 0.6 |
| C=C(C)C(O)O.C=NC | 53.0 ± 0.6 | 15.2 ± 0.6 |
| CN1COC(O)C1(C)C | 59.5 ± 0.7 | -13.3 ± 0.6 |
| CNCOC(=O)C(C)C | 71.8 ± 0.7 | -28.5 ± 0.6 |

---

From CCS[C@]1(C(C)=O)NC[C@@H]1C

| product | barrier (kcal/mol) | reaction energy (kcal/mol) |
|---|---|---|
| CC(=O)C1=NCC1C.CCS | 48.7 ± 0.8 | 19.5 ± 0.8 |
| C=CCN/C(SCC)=C(\C)O | 62.5 ± 0.8 | 7.8 ± 0.8 |

---

From BN(C#CNC)CC

| product | barrier (kcal/mol) | reaction energy (kcal/mol) |
|---|---|---|
| CC[N+]1=C2[BH-]1C2NC | 47.1 ± 0.6 | 20.3 ± 0.6 |
| BN=C=CNC.C=C | 53.2 ± 0.6 | 14.8 ± 0.6 |
| BN([C]/C=N\C)CC | 70.9 ± 0.6 | 25.3 ± 0.6 |

---

From C[C@H]1C=C=C(N)[Si@@](C)(O)P1

| product | barrier (kcal/mol) | reaction energy (kcal/mol) |
|---|---|---|
| C[C@H]1C=CC(=N)[Si@@](C)(O)P1 | 45.8 ± 0.7 | -22.0 ± 0.7 |
| CC(P)C=C=C(N)[Si](C)=O | 59.1 ± 0.7 | 27.7 ± 0.7 |
| C.CC1C=C=C(N)[Si](O)=P1 | 72.3 ± 0.7 | 37.9 ± 0.7 |

---

From CC(=O)[C@H](C)[C@H](C)S

| product | barrier (kcal/mol) | reaction energy (kcal/mol) |
|---|---|---|
| C/C=C(/C)O.CC=S | 41.6 ± 0.6 | 32.5 ± 0.6 |
| C[C@@H]1S[C@](C)(O)[C@@H]1C | 43.8 ± 0.6 | 6.7 ± 0.6 |
| C/C=C(\C)O.C=CS | 64.0 ± 0.6 | 36.2 ± 0.6 |
| C=CC(C)C(C)=O.S | 69.2 ± 0.6 | 21.9 ± 0.6 |
| C=C(O)[C@H](C)[C@H](C)S | 70.0 ± 0.6 | 12.2 ± 0.6 |
| C/C(O)=C(\C)C(C)S | 72.4 ± 0.6 | 9.5 ± 0.6 |
| C.C[C@H]1C(=O)S[C@H]1C | 76.2 ± 0.6 | 6.5 ± 0.6 |

---

From CCCC(C)=C=C=NS

| product | barrier (kcal/mol) | reaction energy (kcal/mol) |
|---|---|---|
| CCC/C(C)=C\C#[N+][S-] | 34.3 ± 0.6 | -25.2 ± 0.6 |
| C=CC.CC#C/C=N\S | 50.5 ± 0.7 | 16.4 ± 0.6 |
| CCCC(C)=C=C=[NH+][S-] | 51.5 ± 0.6 | 11.5 ± 0.6 |
| CC1=C=C(NS)C(C)C1 | 91.2 ± 0.6 | 11.3 ± 0.6 |

---

From Cl[C-]1C2O[S+]12

| product | barrier (kcal/mol) | reaction energy (kcal/mol) |
|---|---|---|
| O=CC(=S)Cl | 23.2 ± 2.0 | -31.6 ± 0.3 |

---

From FC[C@H]1C[C@H](Br)N=C1C=S

| product | barrier (kcal/mol) | reaction energy (kcal/mol) |
|---|---|---|
| Br.FCC1=C(C=S)N=CC1 | 37.2 ± 0.8 | 14.9 ± 0.7 |
| FCC1CC=N/C1=C/SBr | 43.8 ± 0.7 | -2.1 ± 0.7 |
| Br.FCC1C=CN=C1C=S | 47.4 ± 2.2 | 15.9 ± 0.7 |
| Br.FCC1CC=NC1=C=S | 58.4 ± 0.8 | 23.2 ± 0.7 |
| C=C1CC(Br)N=C1C=S.F | 64.2 ± 0.7 | 10.7 ± 0.7 |
| FCC1CC(Br)=N/C1=C/S | 67.8 ± 0.7 | -3.1 ± 0.7 |
| FC[C@H]1C[C@H](Br)NC1=C=S | 68.8 ± 2.1 | 8.7 ± 0.7 |
| FCC1=C(C=S)NC(Br)C1 | 81.0 ± 2.1 | -3.5 ± 0.7 |